Calculated reaction energies (electronic energies, gas phase; products apart; ±0.02 eV)

{"reactant": "NC(O)(S)Cc1ccco1", "reactions_ev": [{"product": "NC(=O)Cc1ccco1.S", "reaction_energy": -0.23, "type": "loss of hydrogen sulfide"}, {"product": "N=C(O)Cc1ccco1.S", "reaction_energy": 0.27, "type": "loss of hydrogen sulfide"}, {"product": "[NH3+]C(O)([S-])Cc1ccco1", "reaction_energy": 0.59, "type": "[1,3] hydrogen shift"}, {"product": "NC(=S)Cc1ccco1.O", "reaction_energy": -0.07, "type": "loss of water"}, {"product": "N.O=C(S)Cc1ccco1", "reaction_energy": 0.11, "type": "loss of ammonia"}, {"product": "C=C1CC=CO1.NC(=O)S", "reaction_energy": 0.59}, {"product": "N=C(S)Cc1ccco1.O", "reaction_energy": 0.43, "type": "loss of water"}]}

{"reactant": "NCCC(N)O", "reactions_ev": [{"product": "N.NCCC=O", "reaction_energy": 0.54, "type": "loss of ammonia"}, {"product": "N=CCCN.O", "reaction_energy": 0.65, "type": "loss of water"}, {"product": "N/C=C/CN.O", "reaction_energy": 0.79, "type": "loss of water"}, {"product": "N.NC/C=C\\O", "reaction_energy": 0.74, "type": "loss of ammonia"}, {"product": "C=CC(N)O.N", "reaction_energy": 0.83, "type": "loss of ammonia"}, {"product": "N.NC/C=C/O", "reaction_energy": 0.95, "type": "loss of ammonia"}, {"product": "CCN.NC=O", "reaction_energy": 0.14}, {"product": "NCCC(N)=O.[H][H]", "reaction_energy": 0.38, "type": "loss of hydrogen"}, {"product": "CCN.N=CO", "reaction_energy": 0.61}, {"product": "N=CCC(N)O.[H][H]", "reaction_energy": 1.43, "type": "loss of hydrogen"}]}

{"reactant": "NCC(N)(O)C(F)F", "reactions_ev": [{"product": "N.NCC(=O)C(F)F", "reaction_energy": 0.7, "type": "loss of ammonia"}, {"product": "N=C(CN)C(F)F.O", "reaction_energy": 0.7, "type": "loss of water"}, {"product": "N/C=C(/N)C(F)F.O", "reaction_energy": 0.79, "type": "loss of water"}, {"product": "NC[C@](N)(F)[C@@H](O)F", "reaction_energy": -0.13}, {"product": "CN.NC(=O)C(F)F", "reaction_energy": 0.34, "type": "loss of methylamine"}]}

{"reactant": "CP(C)C(N)(O)CC#N", "reactions_ev": [{"product": "CP(C)C(=O)CC#N.N", "reaction_energy": 0.44, "type": "loss of ammonia"}, {"product": "C=C=N.CP(C)C(N)=O", "reaction_energy": 1.06}, {"product": "C=C=N.CP(C)C(=N)O", "reaction_energy": 1.58}, {"product": "CP(C)/C(N)=C/C#N.O", "reaction_energy": 0.28, "type": "loss of water"}, {"product": "CP(C)C(=N)CC#N.O", "reaction_energy": 0.58, "type": "loss of water"}, {"product": "CC#N.CP(C)C(N)=O", "reaction_energy": -0.15}]}